Easiest calculated reactions found for O=C(F)CS, by partner (gas phase, no zero-point energy; reactants and products apart; from a machine-learned potential, ±0.03 eV)

barrier and reaction energy in eV
phenol → O=C1C=CC=C[C@@H]1[C@](O)(F)CS   1.20   0.30
acetic acid → CC(=O)SCC(=O)F.O   1.57   0.09
dimethylamine → CN(C)C(=O)CS.F   0.47   -0.58
hydroxylamine → F.O=C(CS)NO   0.73   -0.43
furan → F[C@@]1(CS)O[C@H]2C=C[C@@H]1O2   1.34   0.46
ethanol → CCOC(=O)CS.F   1.09   -0.48